Calculated relative energies of isomers, kcal/mol (gas phase, electronic energies; best shapes found; ±0.6 kcal/mol)

C=C1C=C(Cl)C(C)(C)C1Br ≈ CC1(C)C=C(CBr)C=C1Cl < C=C(C)/C(Cl)=C\C(C)=C/Br
0, 0, 22

CP(C)(=O)CF < CP1(C)(F)CO1 < C=P(C)(O)CF < CP(C)(O)=CF < C[PH]1(CF)CO1
0, 14, 37, 44, 69

C[C@H]1CNC(C)(C)[C@@H]1Br < C=C(C)[C@H](Br)[C@@H](C)CN < C/C(=C/C(C)CN)CBr
0, 14, 15

C=C=C(C)C(=C=S)CC < C=C/C(C)=C1\C(=S)C1C < C=C(C)/C(C)=C1C=C\1S < C=C=C(C)C1=C(S)C1C
0, 6, 18, 27